Calculated reactions (gas phase, electronic energies; relative to separate molecules; closed-shell steps only; machine-learned potential)

**CC(C)CON=O**
→ CC(C)C=O.N=O: barrier 176 ± 2 kJ/mol
→ C=C(C)C.O=NO: barrier 245 ± 2 kJ/mol
→ CC(CO)CN=O: barrier 289 ± 2 kJ/mol
→ CC(C)(CO)N=O: barrier 343 ± 2 kJ/mol
→ CCC(C)ON=O: barrier 350 ± 2 kJ/mol

**CC1=NC1(O)F.COC(=O)S**
→ COC(=S)O[C@]1(C)N[C@]1(O)F: barrier 79 ± 3 kJ/mol
→ CO[C@](O)(S)O[C@@]1(F)N=C1C: barrier 169 ± 3 kJ/mol

**C/C=C1\[C@H]2CP[C@]1(N)C2**
→ C/C=C1/C(N)=PCC1C: barrier 274 ± 9 kJ/mol
→ C/C=C1/C(=N)PCC1C: barrier 350 ± 3 kJ/mol
→ C/C=C\C1CPC(=N)C1: barrier 364 ± 3 kJ/mol

**ClC=C(Cl)Cl.SSC1=NNC1**
→ SSC1(C(Cl)(Cl)CCl)CN=N1: barrier 148 ± 3 kJ/mol
→ SSC1=CNN1C(Cl)C(Cl)Cl: barrier 171 ± 3 kJ/mol